Computed reactions and barriers (gas phase, electronic energies; relative to separate molecules; products in contact; closed-shell steps only; ±0.03 eV)

reactant: N[CH2:2]C(=S)CO.O=C(Cl)[N+]#[C-:1]
product: N/[CH:2]=C(\[S-])CO.O=C(Cl)[N+]#[CH:1]
bonds: broken C2–H3; formed C1–H3
reaction energy: +0.64 eV
barrier: 0.93 eV

reactant: ClC([N+]#[C-:1])=[O:2].NCC(=S)C[OH:3]
product: NCC(=S)C[O:3][C:1]/N=C(/Cl)[OH:2]
bonds: broken O3–H4; formed C1–O3, O2–H4
reaction energy: +0.44 eV
barrier: 1.34 eV

reactant: ClC([N+]#[C-:1])=[O:2].OCC(=S)C[NH2:3]
product: OCC(=S)C[NH:3][C:1]/N=C(/Cl)[OH:2]
bonds: broken N3–H4; formed C1–N3, O2–H4
reaction energy: -0.25 eV
barrier: 1.39 eV

---

reactant: NC([NH2:3])=[C:4]=C=S.NO[C:1](SN)=[O:2]
product: NO[CH:1](SN)[O:2][C:4](=C=S)C(N)=[NH:3]
bonds: broken N3–H5; formed C1–H5, O2–C4
reaction energy: +0.64 eV
barrier: 3.36 eV